[R]CO[N+](=O)[O-] with phosphaethene ([3+2] cycloaddition): calculated barriers for 5 substituents R (gas phase, no zero-point energy; relative to separate molecules; lowest routes found; machine-learned potential, ±0.03 eV)

R = dimethylphosphino: C=P.CP(C)CO[N+](=O)[O-] → CP(C)CON1OCPO1

| R | barrier (eV) | reaction energy (eV) |
|---|---|---|
| hydroxy | 0.68 | -0.99 |
| dimethylphosphino | 0.69 | -0.97 |
| H | 0.71 | -0.98 |
| cyclopropyl | 0.70 | -0.99 |
| isopropyl | 0.71 | -0.97 |